Ring opening, calculated (gas phase, electronic energies; closed-shell steps only; machine-learned potential)

barrier, reaction energy in kcal/mol
CC1=C(C#N)C(C)(C)N1 | CC(=N)C(C#N)=C(C)C | 30.1 ± 0.6 | -11.6 ± 0.6
NC1=NC=NOC1 | C=C(N)/N=C\N=O | 47.8 ± 2.1 | 39.7 ± 2.1
S=C1CC=N1 | C=CN=C=S | 25.4 ± 0.4 | -24.9 ± 0.3
O[C@H]1C=N[C@@H]1Cl | O/C=C\N=C/Cl | 50.9 ± 0.5 | -17.9 ± 0.4
C=C1SC(F)=C1F | C=C=C(F)C(F)=S | 29.0 ± 0.5 | 1.1 ± 0.5
CC1CCOC2=C1ON2 | CC1CCOC(=N)C1=O | 13.6 ± 2.1 | -78.0 ± 0.6
C#CC(=O)C1=CCO1 | C#CC(=O)C(=O)C=C | 28.6 ± 0.4 | -24.2 ± 0.3
CC1(S)CC(C=S)=N1 | C=C(C=S)/N=C(/C)S | 36.4 ± 0.6 | -7.1 ± 0.6
CC1=CN=C2OCC=C12 | C=CC1=C(C)C=NC1=O | 36.4 ± 0.7 | -3.9 ± 0.6
O=C(O)N1C=NN1 | N=N/C=N/C(=O)O | 24.1 ± 0.5 | -17.6 ± 0.5
C[C@H]1OC2=C(CO2)[C@@H]1CN | C=C1C(=O)O[C@H](C)[C@H]1CN | 14.9 ± 0.7 | -64.5 ± 0.7
COC=C=C[C@H]1C2=C(Cl)[C@]21C | COC=C=C/C=C1C(C)=C/1Cl | 31.6 ± 0.8 | -26.6 ± 0.8